Calculated relative energies of isomers, kJ/mol (gas phase, no zero-point energy; best shapes found; from a machine-learned potential, ±3 kJ/mol)

isomer,energy
CCC1=CC(=N)SCC1C,0
CCC1=C=C(N)SCC1C,158
CCC(=C=CN)C(C)C=S,182

---

isomer,energy
CC(C)[C@H]1N=NCC[C@H]1C,0
CC(C)[C@H]1N=[NH+][CH-]C[C@H]1C,42
CC(C)C1=[NH+][N-]CCC1C,47